Easiest reactions found, calculated (gas phase, no zero-point energy; products apart; closed-shell steps only; ±3 kJ/mol)

# O=C(CCCl)CC(F)F
→ C=CC(=O)CC(F)F.Cl: Ea = 252 kJ/mol, ΔE = +74 kJ/mol  (loss of hydrogen chloride)
→ F.O=C(/C=C/F)CCCl: Ea = 266 kJ/mol, ΔE = +81 kJ/mol  (loss of hydrogen fluoride)
→ C=CF.O=C(F)CCCl: Ea = 269 kJ/mol, ΔE = +78 kJ/mol
→ O/C(=C/C(F)F)CCCl: Ea = 279 kJ/mol, ΔE = +44 kJ/mol  ([1,3] hydrogen shift)
→ O/C(=C\C(F)F)CCCl: Ea = 287 kJ/mol, ΔE = +38 kJ/mol  ([1,3] hydrogen shift)
→ O/C(=C\CCl)CC(F)F: Ea = 297 kJ/mol, ΔE = +37 kJ/mol  ([1,3] hydrogen shift)
→ C=CCl.O=CCC(F)F: Ea = 357 kJ/mol, ΔE = +134 kJ/mol
→ CC(F)F.O=C=CCCl: Ea = 388 kJ/mol, ΔE = +111 kJ/mol

# CS(=O)(=O)CC(=O)CO[N+](=O)[O-]
→ CS(=O)(=O)CC(=O)C=O.O=NO: Ea = 172 kJ/mol, ΔE = -62 kJ/mol
→ CS(=O)(=CC(=O)CO)O[N+](=O)[O-]: Ea = 272 kJ/mol, ΔE = +190 kJ/mol

# C=C(C)CC(=O)CS(C)=O
→ C=C(C)C/C([O-])=C/[S+](C)O: Ea = 182 kJ/mol, ΔE = +52 kJ/mol  ([1,3] hydrogen shift)
→ C=C(C)CC(=O)C[S+]([CH2-])O: Ea = 216 kJ/mol, ΔE = +122 kJ/mol  ([1,3] hydrogen shift)
→ C[S+]1C=C([O-])CC(C)(C)O1: Ea = 253 kJ/mol, ΔE = +43 kJ/mol
→ C=C(C)C/C(O)=C/S(C)=O: Ea = 276 kJ/mol, ΔE = +10 kJ/mol  ([1,3] hydrogen shift)
→ CC1CO[S+](C)C=C([O-])C1: Ea = 308 kJ/mol, ΔE = +62 kJ/mol